Isomers by computed energy, kcal/mol (gas phase, electronic energies; best shapes found)

isomer,energy
C=C(C)C(=O)C#N,0.0
C=C1N=C(C)C1=O,20.7 ± 0.5
C=C1NC(=C)C1=O,24.2 ± 0.5
C#CC(=O)C(C)=N,30.0 ± 0.5
C=C=NC(C)=C=O,33.0 ± 0.5
C=C1C(=O)C2CN12,40.0 ± 0.5

isomer,energy
CC1=CC(=O)CCN1,0.0
C=C1C=C(O)CCN1,15.6 ± 0.6
CC1=CC(O)=CCN1,16.2 ± 0.6
C=N/C(C)=C\C(C)=O,26.4 ± 0.6
C=N/C(C)=C\C(=C)O,30.1 ± 0.6
CC1=[NH+]CC=C([O-])C1,44.3 ± 0.6
C=C1C=C([O-])CC[NH2+]1,47.9 ± 0.6

isomer,energy
C=CC/C(C)=N/C(=S)NC,0.0
CN/C(S)=N/C1C=CCC1,1.0 ± 0.7
C=CCC(=C)/N=C(\S)NC,13.5 ± 0.7
C=CCC(=C)/N=C(\[S-])[NH2+]C,28.3 ± 0.7
C=C=NC(S)(CC=C)NC,36.3 ± 0.7

isomer,energy
O=C1CS[SiH](S)C1,0.0
C=C1CSS[SiH2]O1,9.8 ± 0.5
O=C1C[SiH2]SSC1,19.2 ± 0.5
O=C(C=S)C[SiH2]S,42.0 ± 0.5

isomer,energy
C/C=C/C(CC)=N/N,0.0
C/C=C/[C-](CC)[NH+]=N,20.6 ± 0.6
CCC1=CC(C)N1N,21.9 ± 0.6
CC=C=C(CC)NN,25.0 ± 0.6

isomer,energy
C/C=C/N=C/CN,0.0
CCC/N=C\C=N,2.6 ± 0.5
CC/C=N\C1CN1,15.1 ± 0.5
C=[NH+][CH-]/N=C\CC,28.2 ± 0.5

isomer,energy
CC(F)(CN)CSN,0.0
CCC(F)(CN)SN,0.2 ± 0.6
CCC(F)(CN)[NH2+][S-],13.8 ± 0.6

isomer,energy
N/C=C1\SCC1=O,0.0
N=CC1=C(O)CS1,12.2 ± 0.5
N/C=C\SC=C=O,14.0 ± 0.5
N/C=C1\SC=C1O,21.6 ± 0.5
C=C([O-])C(=S)C=[NH2+],34.9 ± 2.1
N[C]C1SCC1=O,36.9 ± 0.5

isomer,energy
C/C=N/C(O)NC=O,0.0
C/C=N/OC(N)C=O,48.5 ± 0.6
C/C=N/O[C@H]1N[C@@H]1O,69.2 ± 0.6
C=CNO[C@H]1N[C@@H]1O,84.1 ± 0.6
C/C=N/O[CH-]/[NH+]=C\O,96.8 ± 0.6

isomer,energy
CC1(N)SCCCC1=O,0.0
CC(=N)C1(O)CCCS1,3.9 ± 0.6
C=C(N)C1(O)CCCS1,9.2 ± 0.6
C=C(N)C(=O)CCCS,14.3 ± 0.6